Computed reactions, easiest found (gas phase, electronic energies; reactants and products apart; closed-shell steps only; machine-learned potential)

N#C/C=C/CCl

| product | barrier (kcal/mol) | reaction energy (kcal/mol) | kind |
|---|---|---|---|
| C=CC(Cl)C#N | 57.0 ± 2.0 | 6.5 ± 0.4 | [1,3] shift of a group |
| C=C=CC#N.Cl | 79.5 ± 0.5 | 29.9 ± 0.4 | loss of hydrogen chloride |
| N=C=C/C=C\Cl | 97.4 ± 0.4 | 21.8 ± 0.4 | [1,5] hydrogen shift |
| N=C1C=C1CCl | 105.6 ± 0.4 | 48.1 ± 0.4 |  |
| N=C=C=CCCl | 108.4 ± 0.4 | 39.1 ± 0.4 |  |

* * *

C=C1C[C@@H]2N[C@]2(C)C1

| product | barrier (kcal/mol) | reaction energy (kcal/mol) | kind |
|---|---|---|---|
| C=C1C=CC(C)(N)C1 | 66.7 ± 0.6 | -11.6 ± 0.6 |  |
| C=C1CCN=C(C)C1 | 67.7 ± 0.6 | -13.6 ± 0.6 |  |
| C[C@]12C[C@@]3(CN1)C[C@H]32 | 75.5 ± 2.1 | 52.5 ± 0.6 |  |
| C=C1CC(=C)C(N)C1 | 85.0 ± 0.6 | -4.7 ± 0.6 |  |
| C=C1CC(C(C)=N)C1 | 102.2 ± 2.1 | 7.3 ± 0.6 |  |

* * *

CO.ClC/C=C/Oc1ccccc1

| product | barrier (kcal/mol) | reaction energy (kcal/mol) | kind |
|---|---|---|---|
| COC(CCCl)Oc1ccccc1 | 48.3 ± 0.9 | -24.0 ± 0.9 | addition |

* * *

CCC(Br)(COC#N)C(C)C

| product | barrier (kcal/mol) | reaction energy (kcal/mol) | kind |
|---|---|---|---|
| Br.CC/C(=C\OC#N)C(C)C | 53.0 ± 0.8 | 19.9 ± 0.8 | loss of hydrogen bromide |
| Br.CCC(COC#N)=C(C)C | 54.9 ± 0.8 | 18.8 ± 0.9 | loss of hydrogen bromide |
| CC(C)[C@@]1(Br)COC(=N)[C@H]1C | 79.8 ± 2.1 | -22.8 ± 0.8 |  |
| CC(C)C1(Br)CCN[C]OC1 | 85.8 ± 2.1 | 21.3 ± 0.8 |  |

* * *

CCO.ClC/C=C/Br

| product | barrier (kcal/mol) | reaction energy (kcal/mol) | kind |
|---|---|---|---|
| CCOC(CCl)CBr | 51.3 ± 0.6 | -19.7 ± 0.6 | addition |
| C[C@@H](O)[C@H](CCl)CBr | 87.8 ± 0.6 | -29.8 ± 0.6 | addition |

* * *

NC1=C(F)[C@@H]2C[C@H]1C2=O

| product | barrier (kcal/mol) | reaction energy (kcal/mol) | kind |
|---|---|---|---|
| NC1=CCC=C1F.[C-]#[O+] | 11.1 ± 0.7 | -23.0 ± 0.6 | retro-[4+1] cycloaddition |
| N=C1[C@H]2C[C@@H]3[C@@]2(O)[C@]13F | 45.6 ± 0.7 | 31.6 ± 0.6 |  |

* * *

C=COC.CC(=O)/C=C/CCl

| product | barrier (kcal/mol) | reaction energy (kcal/mol) | kind |
|---|---|---|---|
| CO[C@@H]1COC(C)=C[C@H]1CCl | 31.1 ± 0.8 | -24.6 ± 0.8 | [4+2] cycloaddition |
| CO[C@@H](C)[C@H](/C=C\Cl)C(C)=O | 33.2 ± 0.8 | -20.5 ± 0.8 | addition |

* * *

CC(C)(C)/C=C/CCl

| product | barrier (kcal/mol) | reaction energy (kcal/mol) | kind |
|---|---|---|---|
| C=CC1CC1(C)C.Cl | 60.2 ± 0.6 | 24.3 ± 0.6 | loss of hydrogen chloride |
| C=C=CC(C)(C)C.Cl | 66.2 ± 2.1 | 28.9 ± 0.6 | loss of hydrogen chloride |
| CC(C)(C)C/C=C/Cl | 78.1 ± 0.6 | 0.7 ± 0.6 | [1,3] hydrogen shift |
| CC(C)C/C=C/CCl | 137.0 ± 0.8 | 1.8 ± 0.6 |  |

* * *

C[C@@]12S[C@]1(C(=O)F)[C@H]2Br

| product | barrier (kcal/mol) | reaction energy (kcal/mol) | kind |
|---|---|---|---|
| C/C(=C/Br)C(=S)C(=O)F | 33.5 ± 2.1 | -17.6 ± 0.6 |  |
| CC(=S)/C(=C/Br)C(=O)F | 33.6 ± 0.6 | -20.8 ± 0.6 |  |
| C=C1S/C(=C(\O)F)C1Br | 50.4 ± 0.6 | 1.8 ± 0.6 |  |

* * *

CC(O)(Br)C=O

| product | barrier (kcal/mol) | reaction energy (kcal/mol) | kind |
|---|---|---|---|
| Br.CC(=O)C=O | 31.4 ± 0.4 | 14.9 ± 0.4 | loss of hydrogen bromide |
| Br.C=C(O)C=O | 46.1 ± 0.4 | 17.1 ± 0.4 | loss of hydrogen bromide |
| C/C(O)=C/OBr | 47.6 ± 2.1 | 41.7 ± 2.1 | [1,3] shift of a group |
| O=CC(O)CBr | 68.7 ± 0.4 | 6.2 ± 0.4 |  |

* * *

C=CC[C@@](C)(N[Si@@H](C)O)SC

| product | barrier (kcal/mol) | reaction energy (kcal/mol) | kind |
|---|---|---|---|
| C=C/C=C(/C)SC.C[SiH](N)O | 70.3 ± 0.8 | 13.6 ± 0.8 |  |
| CS[C@@]1(C)C[C@@H](C)N1[Si@@H](C)O | 74.6 ± 0.8 | 3.1 ± 0.8 |  |
| CSC1(C)C[CH-]C[NH+]1[SiH](C)O | 74.7 ± 0.8 | 71.0 ± 0.8 | ring closure (ring of 5) |
| C=CC.CS/C(C)=N/[SiH](C)O | 96.8 ± 0.8 | 14.1 ± 0.8 | loss of propene |
| C.C=CC/C(=N/[SiH](C)O)SC | 100.1 ± 0.8 | 15.9 ± 0.8 | loss of methane |
| C=CC[C@](C)(SC)[Si@](C)(N)O | 117.4 ± 2.2 | -11.9 ± 0.8 |  |

* * *

CC(O)C=O.CC1NC1=S

| product | barrier (kcal/mol) | reaction energy (kcal/mol) | kind |
|---|---|---|---|
| C[C@@H]1N=C1S[C@@H](O)[C@H](C)O | 9.3 ± 0.7 | -12.8 ± 0.7 | addition |